Lowest calculated barriers found (gas phase, electronic energies; reactants and products apart)

reaction, barrier, reaction energy (kJ/mol)
C=C[C@H]1O[C@@](F)(Cl)CN1C -> C=CC1OC(F)=CN1C.Cl | 199 ± 3 | +117 ± 3
C=C[C@H]1O[C@@](F)(Cl)CN1C -> C/C=C\OC(F)(Cl)/C=N/C | 219 ± 3 | +54 ± 3
C=C[C@H]1O[C@@](F)(Cl)CN1C -> C=NCC(F)(Cl)O/C=C\C | 241 ± 3 | +46 ± 3
C=C[C@H]1O[C@@](F)(Cl)CN1C -> C=NCC(F)(Cl)O/C=C/C | 263 ± 3 | +48 ± 3
C=C[C@H]1O[C@@](F)(Cl)CN1C -> F[C@]1(Cl)CN2CCC[C@H]2O1 | 430 ± 3 | -86 ± 3
CNC(N)[SiH3] -> CN.N=C[SiH3] | 228 ± 2 | +73 ± 1
CNC(N)[SiH3] -> C[NH2+]C(N)[SiH2-] | 230 ± 2 | +158 ± 2
CNC(N)[SiH3] -> CNC([NH3+])[SiH2-] | 235 ± 2 | +177 ± 2
CNC(N)[SiH3] -> CNC=[SiH2].N | 236 ± 2 | +112 ± 2
CNC(N)[SiH3] -> C/N=C/[SiH3].N | 247 ± 1 | +40 ± 2
CC1C(N)=C1Cl.N#CC/C=N/O -> C[C@H]1C(=N)[C@@]1(Cl)C(=N)C/C=N/O | 111 ± 4 | -90 ± 4